Isomers, calculated energies in kJ/mol (gas phase, no zero-point energy; best shapes found; from a machine-learned potential, ±1.8 kJ/mol)

C=NC(C)(N)O  0
CC(=N)N(C)O  123
CN1NC1(C)O  130
C/C(O)=[N+](\C)[NH-]  146
C[N-]/[NH+]=C(\C)O  199